Calculated reaction energies (gas phase, no zero-point energy; products apart; closed-shell steps only; machine-learned potential, ±0.7 kcal/mol)

Start: C#CC/C=C/C=C\[N+](=O)[O-]

| product | reaction energy (kcal/mol) |
|---|---|
| C#CCC1C=CC=[N+]([O-])O1 | 1 |
| C#CCC=C=C/C=[N+](/[O-])O | 23 |
| C#CC/C=C/C1C=[N+]([O-])O1 | 22 |
| C#CC/C=C/C=C\ON=O | -1 |
| C#CC/C=C/C=C=[N+]([O-])O | 39 |

* * *

Start: C#CC(C)(COC)OC

| product | reaction energy (kcal/mol) |
|---|---|
| C=C=C(C)COC.C=O | 7 |
| C#C/C(C)=C/OC.CO | 10 |
| C=C1[C@@H](OC)[C@]1(C)OC | 5 |
| C#C.CO/C=C(\C)OC | 23 |
| C#C.C=C(COC)OC | 23 |

* * *

Start: FC(Cl)=C=C1CCOC1

| product | reaction energy (kcal/mol) |
|---|---|
| Cl.FC#CC1=COCC1 | 23 |
| Cl.FC#CC1=CCOC1 | 27 |
| ClC#CC1=CCOC1.F | 12 |
| ClC#CC1=COCC1.F | 7 |
| C=C(/C=C(/F)Cl)CC=O | -19 |
| C=C(/C=C(\F)Cl)CC=O | -20 |
| C=CC(=C=C(F)Cl)CO | 7 |